Lowest calculated barriers found (gas phase, electronic energies; products apart; closed-shell steps only; from a machine-learned potential)

**C=C1N=CC(C)C(=C)O1**

| product | barrier (kcal/mol) | reaction energy (kcal/mol) | kind |
|---|---|---|---|
| C=C=N[C@@H]1CC(=O)[C@@H]1C | 58.8 ± 0.7 | 14.5 ± 0.6 | [3,3] sigmatropic shift |
| C=C=N/C=C(/C)C(=C)O | 72.9 ± 0.7 | 14.6 ± 0.7 |  |
| C=C1OC(C)=N[C@@H]2C[C@H]12 | 74.8 ± 2.1 | -2.2 ± 0.6 |  |
| C#C/N=C\C(C)C(C)=O | 79.3 ± 0.7 | 20.4 ± 0.6 |  |
| C[C@@H]1C=N[C@]23CC[C@]12O3 | 83.8 ± 2.3 | 30.5 ± 0.6 |  |

**C=C(N=O)C([SiH3])OC**

| product | barrier (kcal/mol) | reaction energy (kcal/mol) | kind |
|---|---|---|---|
| COC([SiH3])C1=NOC1 | 37.3 ± 0.6 | -0.6 ± 0.6 | ring closure (ring of 4) |
| C/C(=C\[SiH3])N=O.C=O | 44.7 ± 0.6 | 3.4 ± 0.6 | loss of formaldehyde |
| C=C([NH+]=O)C([SiH2-])OC | 45.5 ± 2.1 | 28.9 ± 2.1 | [1,4] hydrogen shift |
| COC([SiH2-])C(C)=[N+]=O | 47.2 ± 2.1 | 27.0 ± 2.1 | [1,4] hydrogen shift |
| COC1[SiH2]ON=C1C | 54.1 ± 0.6 | -55.3 ± 0.6 |  |
| O/N=C1\CCOC1[SiH3] | 56.5 ± 2.1 | -34.3 ± 0.6 |  |